Calculated relative energies of isomers, kcal/mol (gas phase, no zero-point energy; best shapes found; machine-learned potential, ±0.6 kcal/mol)

CC(C)(F)C1=CCC(C[SiH3])C1 < C/C(=C\C/C=C/[SiH3])C(C)(C)F < C/C(=C\C/C=C\[SiH3])C(C)(C)F < C=C/C(=C\CC[SiH3])C(C)(C)F
0.0, 16.8, 18.9, 19.4

C=C(O)C1=CC=NC1 < C=NCC#CC(C)=O < O=C1C#CCNCC1 < C=NCC#CC(=C)O < C=NC/C=C1/OC1=C < OC1=C=C2CN2CC1
0.0, 33.3, 39.8, 44.2, 62.1, 73.0

C[C@@H]1BN(C)[C@]2(C)C(=O)[C@]12O < C=NB[C@]1(C)C(=O)[C@]1(O)CC < CC[C@@]1(O)C(=O)[C@@]1(C)N1BC1 < CCC(O)([C]O)/C(C)=[N+]1[BH-]=C\1
0.0, 15.9, 43.1, 83.0

C[C@H]1[C@@H](C)OC(=S)[C@@H]1Br < CC/C(C)=C(/Br)C(=O)S < C=C[C@H](C)[C@@H](Br)C(=O)S < C[C@@H]1C(Br)=C(S)O[C@@H]1C < C[C@H](C(Br)=C=S)[C@@H](C)O
0.0, 5.4, 8.8, 11.9, 27.8